Calculated reactions (gas phase, electronic energies; from a machine-learned potential, ±3 kJ/mol)

C=C1C[CH2:1][O:2][C:3](CN)([Cl:4])N1C>>C=C(C[CH2:1][Cl:4])N(C)[C:3](CN)=[O:2]
broken C1-O2, C3-Cl4; formed C1-Cl4
barrier 221 kJ/mol

C=[C:1]1CCO[C:2](CN)([Cl:3])[N:4]1C>>C=[C:1](CCO/[C:2](CN)=[N:4]/C)[Cl:3]
broken C1-N4, C2-Cl3; formed C1-Cl3
barrier 231 kJ/mol

C[N:4]1C(=[CH2:1])CCO[C:2]1(Cl)[CH2:3]N>>C/[N:4]=C(/CCO/[C:2](Cl)=[CH:3]/N)[CH3:1]
broken C2-N4, C3-H5; formed C1-H5
barrier 296 kJ/mol

C=C1CC[O:1][C:2](Cl)([CH2:3]N)N1C>>C=C(CC[OH:1])N(C)/[C:2](Cl)=[CH:3]\N
broken O1-C2, C3-H4; formed O1-H4
barrier 351 kJ/mol

C=C1N(C)[C:4](Cl)([CH2:5]N)[O:3][CH2:2][CH2:1]1>>C=C(N(C)[C:4](Cl)=[O:3])[CH:1]=[CH2:2].N[CH3:5]
broken C1-H6, C2-O3, C4-C5; formed C5-H6
barrier 466 kJ/mol